Calculated start, saddle point and product (gas phase, electronic energies; ±4 kJ/mol)

CC(=O)OCc1cccc(ON=O)c1 → C=C1C=C(ON=O)C=CC1OC(C)=O ([3,3] sigmatropic shift)

23
reactant, positions in Å
C 1.260 -1.096 -0.716
C 2.432 -0.355 -0.792
C 2.383 1.016 -1.030
C 1.145 1.629 -1.156
C -0.035 0.902 -1.065
C 0.022 -0.471 -0.861
C -1.241 -1.281 -0.782
O 1.035 2.982 -1.414
N 1.889 3.755 -0.505
O 1.834 4.884 -0.771
O -1.454 -1.800 0.545
C -2.001 -0.927 1.414
C -2.148 -1.524 2.783
O -2.328 0.192 1.116
H 1.304 -2.164 -0.550
H 3.389 -0.845 -0.688
H 3.288 1.598 -1.121
H -0.984 1.413 -1.138
H -2.101 -0.688 -1.079
H -1.169 -2.168 -1.406
H -1.819 -2.558 2.806
H -1.564 -0.932 3.483
H -3.191 -1.457 3.082

23
transition state, 258 kJ/mol above the reactant
C 0.877 -0.834 -0.390
C 1.977 0.074 -0.349
C 1.831 1.323 -0.866
C 0.601 1.723 -1.475
C -0.420 0.847 -1.639
C -0.263 -0.500 -1.182
C -1.300 -1.392 -1.186
O 0.478 3.001 -1.983
N 0.814 3.994 -0.939
O 0.710 5.067 -1.365
O -1.946 -1.070 0.930
C -0.953 -1.123 1.688
C -1.089 -1.851 3.006
O 0.189 -0.587 1.443
H 1.061 -1.877 -0.180
H 2.900 -0.225 0.124
H 2.647 2.031 -0.839
H -1.337 1.156 -2.120
H -2.262 -1.134 -1.601
H -1.148 -2.419 -0.891
H -1.256 -2.911 2.820
H -0.201 -1.720 3.617
H -1.963 -1.469 3.531

23
product, +132 kJ/mol relative to the reactant
C 0.771 -1.023 -0.294
C 1.705 0.138 -0.153
C 1.460 1.327 -0.714
C 0.231 1.553 -1.454
C -0.679 0.586 -1.650
C -0.457 -0.754 -1.146
C -1.309 -1.757 -1.413
O 0.014 2.794 -2.026
N 0.248 3.860 -1.046
O 0.033 4.895 -1.528
O -0.769 0.296 1.462
C -0.355 -0.782 1.794
C -0.601 -1.433 3.123
O 0.422 -1.561 1.010
H 1.320 -1.858 -0.728
H 2.613 -0.036 0.408
H 2.165 2.141 -0.622
H -1.588 0.801 -2.194
H -2.199 -1.586 -2.002
H -1.138 -2.754 -1.033
H -0.657 -2.514 3.025
H 0.231 -1.194 3.785
H -1.513 -1.034 3.552

Changing bonds at start, saddle and product (Å; atoms numbered as listed): C7-O11 1.44, 2.24, 3.57; C1-O14 4.23, 1.97, 1.45